Calculated reactions (electronic energies, gas phase; relative to separate molecules; machine-learned potential, ±0.8 kcal/mol)

Reactant: BrC1=N[C@H]2C[C@@H]12.OCOC#CCl
Product: OCO/C(=C\Cl)[C@]1(Br)N=C2C[C@H]21
Barrier: 55 kcal/mol